Computed reactions, easiest found (gas phase, electronic energies; reactants and products apart; closed-shell steps only)

From C#CC(=N)C=N.C#CC(C)(N)N

| product | barrier (kJ/mol) | reaction energy (kJ/mol) |
|---|---|---|
| CC(N)(N)C1=CC=C=C(C=N)N1 | 132 ± 4 | -237 ± 4 |
| C#C.C#CC(C)(N)NC(=N)C=N | 243 ± 4 | -24 ± 4 |

From C/C=C/P.NNC(=O)Br

| product | barrier (kJ/mol) | reaction energy (kJ/mol) |
|---|---|---|
| CC(CP)O/C(Br)=N\N | 179 ± 3 | 7 ± 3 |
| CCC(P)O/C(Br)=N\N | 197 ± 3 | 21 ± 3 |
| C/C=C/POC(Br)NN | 261 ± 3 | -26 ± 3 |

From CC(O)CN(N)C=O

| product | barrier (kJ/mol) | reaction energy (kJ/mol) |
|---|---|---|
| C[C@@H]1CN(N)[C@H](O)O1 | 193 ± 2 | 41 ± 2 |
| C/C=C/N(N)C=O.O | 277 ± 2 | 53 ± 2 |
| C=C(C)O.N/N=C/O | 285 ± 2 | 122 ± 2 |
| C=CCN(N)C=O.O | 297 ± 2 | 74 ± 2 |
| CC(C)=O.N/N=C/O | 354 ± 2 | 75 ± 2 |
| CC=O.CN(N)C=O | 393 ± 2 | 73 ± 2 |

From C/N=C(/N)C(O)F

| product | barrier (kJ/mol) | reaction energy (kJ/mol) |
|---|---|---|
| CNC(=N)C(O)F | 197 ± 2 | -25 ± 2 |

From C/C=C1/C=CC1C

| product | barrier (kJ/mol) | reaction energy (kJ/mol) |
|---|---|---|
| CC=C=C/C=C/C | 163 ± 1 | 6 ± 1 |
| C=CC1=CCC1C | 329 ± 1 | -10 ± 1 |
| CCC1=CC=C1C | 359 ± 1 | 135 ± 1 |

From C=NC(C)OC(=C)F

| product | barrier (kJ/mol) | reaction energy (kJ/mol) |
|---|---|---|
| C/C=N/CCC(=O)F | 73 ± 2 | -137 ± 2 |
| C=CN=C.CC(=O)F | 145 ± 2 | -30 ± 2 |

From CCC(=O)/C=C1\CO1

| product | barrier (kJ/mol) | reaction energy (kJ/mol) |
|---|---|---|
| CCC1=CC(=O)CO1 | 58 ± 1 | -158 ± 1 |

From CC1(C)C[C@@]2(C)C[C@H]2[C@@H]1C=O

| product | barrier (kJ/mol) | reaction energy (kJ/mol) |
|---|---|---|
| CC1(C)C[C@@]2(C)C[C@H]2/C1=C/O | 302 ± 2 | 29 ± 2 |
| CC1=CC(C)(C)[C@@H](C=O)[C@@H]1C | 317 ± 2 | -45 ± 2 |
| C=C1CCC(C=O)C(C)(C)C1 | 327 ± 9 | -45 ± 2 |
| CC(C)(C=C=O)CC1(C)CC1 | 433 ± 2 | 71 ± 2 |